Computed reactions, easiest found (gas phase, no zero-point energy; products apart; closed-shell steps only; ±0.03 eV)

Reactant: O=C(O)CCSSCC(=O)O
Product: O=C(O)C=S.O=C(O)CCS
Barrier: 2.68 eV
Reaction energy: 1.32 eV

Reactant: O=C(O)CCSSCC(=O)O
Product: O=C(O)CCSSC=C(O)O
Barrier: 3.02 eV
Reaction energy: 0.81 eV

Reactant: O=C(O)CCSSCC(=O)O
Product: O.O=C=CSSCCC(=O)O
Barrier: 3.22 eV
Reaction energy: 1.45 eV

Reactant: O=C(O)CCSSCC(=O)O
Product: O=C(O)CC=S.O=C(O)CS
Barrier: 3.23 eV
Reaction energy: 1.29 eV

Reactant: O=C(O)CCSSCC(=O)O
Product: CSSCCC(=O)O.O=C=O
Barrier: 3.34 eV
Reaction energy: -0.32 eV

Reactant: O=C(O)CCSSCC(=O)O
Product: O=C(O)CSSCC=C(O)O
Barrier: 3.43 eV
Reaction energy: 1.05 eV

Reactant: O=C(O)CCSSCC(=O)O
Product: CCSSCC(=O)O.O=C=O
Barrier: 3.51 eV
Reaction energy: -0.22 eV

Reactant: O=C(O)CCSSCC(=O)O
Product: O=C(O)CSCSCC(=O)O
Barrier: 3.84 eV
Reaction energy: 0.34 eV